Calculated reaction energies (electronic energies, gas phase; products apart; from a machine-learned potential, ±0.6 kcal/mol)

Start: CC(N)(CN)C(=O)Cl
* C[C@@]1(N)CN[C@@]1(O)Cl, energy change 18.0 kcal/mol
* C[C@@]1(CN)N[C@@]1(O)Cl, energy change 28.6 kcal/mol
* CC(Cl)(CN)C(N)=O, energy change -11.2 kcal/mol
* C=C(CN)C(=O)Cl.N, energy change 18.8 kcal/mol  (loss of ammonia)
* CC(=O)C(N)(Cl)CN, energy change 2.1 kcal/mol

---

Start: CC#CNC(S)CC
* CC[C@@H]1N[C][C@H](C)S1, energy change -7.1 kcal/mol
* CC=C=N.CCC=S, energy change 7.7 kcal/mol
* CC#CN.CCC=S, energy change 18.4 kcal/mol
* C/C=C/S.CC=C=N, energy change 8.7 kcal/mol
* CCC1[N-]C=C(C)[SH+]1, energy change 9.0 kcal/mol

---

Start: C=C(N)NC#CC#C[SiH3]
* C/C(N)=N/C#CC#C[SiH3], energy change -17.9 kcal/mol  ([1,3] hydrogen shift)
* CC(=N)NC#CC#C[SiH3], energy change -9.0 kcal/mol  ([1,3] hydrogen shift)
* C=C(N)NC#CC1=C[SiH2]1, energy change 9.1 kcal/mol
* C=C=N.NC#CC#C[SiH3], energy change 27.9 kcal/mol